Loss of acetaldehyde, calculated (gas phase, electronic energies; products apart; closed-shell steps only; ±3 kJ/mol)

barrier, reaction energy in kJ/mol
- CNCOC(C)OCOC → CC=O.CNCOCOC: 302, 47
- C#C[C@H](OC=O)O[C@H](C)O → C#CC(O)OC=O.CC=O: 206, 62
- C[C@H](O)CC#C[C@H]1ONCS1 → C=C=CC1ONCS1.CC=O: 200, 66
- CCOSC(=O)C(=O)NSC → CC=O.CSNC(=O)C(O)=S: 251, -10
- CC(=O)C(C)(C)C(=O)/C=N\O → C=C(C)C(=O)/C=N\O.CC=O: 327, 114
- C=C1O[C@H](C)O[C@@H]1CN → CC=O.NCC1CC1=O: 261, 158